Addition, calculated barrier and reaction energy (gas phase, electronic energies; relative to separate molecules; closed-shell steps only; from a machine-learned potential, ±0.7 kcal/mol)

(barrier, reaction energy; kcal/mol)
N#CC[SiH2]Cl.[N-]=[N+]=N → [N-]=[N+]=NC(=N)C[SiH2]Cl: 22.0, -9.8
OC[SiH2]Cl.c1ccncc1 → OC[Si@H](Cl)[C@@H]1C=CCN=C1: 40.1, -0.1
CC(=O)C[SiH2]Cl.Oc1ccccc1 → CC(=O)C[Si@H](Cl)[C@@H]1C=CCC(O)=C1: 45.1, -2.1
O=C1C=CN=N1.O=C=NCCO → O=C=NCCOC1C=NNC1=O: 45.5, -33.7
Cl[SiH2]Cc1ccccc1.NO → ONC1C=CC=C(C[SiH2]Cl)C1: 67.6, +13.2
C=C/C=C/OC.CC[SiH2]Cl → C=CC[C@H](OC)[C@@H](C)[SiH2]Cl: 87.0, -16.8